Easiest reactions found, calculated (gas phase, electronic energies; reactants and products apart; closed-shell steps only)

# CC1(O)N=C(C#N)C=CS1
→ C/C(O)=N\C(C#N)=C/C=S: barrier 56 ± 3 kJ/mol, reaction energy 23 ± 3 kJ/mol  (ring opening)
→ C/C(O)=N/C(C#N)=C\C=S: barrier 67 ± 3 kJ/mol, reaction energy 30 ± 3 kJ/mol  (ring opening)
→ CC1=NC(C#N)=CC(O)S1: barrier 246 ± 3 kJ/mol, reaction energy -5 ± 3 kJ/mol  ([1,5] shift of a group)


# CC[C@H]([C@H](C)F)[C@H](N)OC
→ CC[C@@H](C=N)[C@H](C)F.CO: barrier 236 ± 3 kJ/mol, reaction energy 68 ± 3 kJ/mol  (loss of methanol)
→ C/C=C(/CC)C(N)OC.F: barrier 251 ± 3 kJ/mol, reaction energy 62 ± 3 kJ/mol  (loss of hydrogen fluoride)
→ CC/C(=C\N)C(C)F.CO: barrier 257 ± 3 kJ/mol, reaction energy 68 ± 3 kJ/mol  (loss of methanol)
→ CC/C(=C/OC)C(C)F.N: barrier 308 ± 3 kJ/mol, reaction energy 73 ± 3 kJ/mol  (loss of ammonia)
→ CCCC(C)F.COC=N: barrier 425 ± 3 kJ/mol, reaction energy 38 ± 3 kJ/mol


# CCOC1C=CON1
→ CCO[C@H]1N[C@H]1C=O: barrier 147 ± 9 kJ/mol, reaction energy -80 ± 2 kJ/mol  ([1,3] shift of a group)
→ CCOC(=N)CC=O: barrier 154 ± 9 kJ/mol, reaction energy -197 ± 2 kJ/mol
→ CCON/C=C\C=O: barrier 250 ± 3 kJ/mol, reaction energy -22 ± 2 kJ/mol
→ C1=CNOC=1.CCO: barrier 263 ± 2 kJ/mol, reaction energy 209 ± 3 kJ/mol  (loss of ethanol)


# CNC(N)N.S=CC#CSS
→ CNC(N)NSC=C=CSS: barrier 114 ± 3 kJ/mol, reaction energy -58 ± 3 kJ/mol  (addition)
→ NC(N)NC/C(C=S)=C/SS: barrier 127 ± 3 kJ/mol, reaction energy -178 ± 3 kJ/mol  (addition)


# CCC1=C(C)NO1.C[SiH]1CNC1
→ CC/C(O[Si]1(C)CNC1)=C(\C)N: barrier 69 ± 4 kJ/mol, reaction energy -435 ± 4 kJ/mol


# CCC(C)(O)C(=S)CS
→ CC[C@](C)(O)[C@]1(S)CS1: barrier 152 ± 3 kJ/mol, reaction energy 3 ± 3 kJ/mol
→ C/C(O)=C(\S)CS.C=C: barrier 201 ± 3 kJ/mol, reaction energy 115 ± 3 kJ/mol  (loss of ethylene)
→ CC[C@]1(C)O[C@]1(S)CS: barrier 208 ± 3 kJ/mol, reaction energy 55 ± 3 kJ/mol
→ CCC(C)(O)/C(S)=C\S: barrier 255 ± 3 kJ/mol, reaction energy 22 ± 3 kJ/mol  ([1,3] hydrogen shift)
→ C=C(CC)C(=S)CS.O: barrier 299 ± 3 kJ/mol, reaction energy 60 ± 3 kJ/mol  (loss of water)
→ C.CCC(=O)C(=S)CS: barrier 369 ± 3 kJ/mol, reaction energy 41 ± 3 kJ/mol  (loss of methane)


# CC1=CCCCSC1
→ C=CSCC(C)C=C: barrier 267 ± 2 kJ/mol, reaction energy 87 ± 2 kJ/mol
→ C=CC/C=C(/C)CS: barrier 329 ± 9 kJ/mol, reaction energy 74 ± 2 kJ/mol


# C#CN1C[C@H](F)[C@H](C)N1
→ C=C=NCC(F)C(C)=N: barrier 232 ± 3 kJ/mol, reaction energy -131 ± 3 kJ/mol